[1,2] hydrogen shift: 12 computed examples (gas phase, no zero-point energy; closed-shell steps only; machine-learned potential)

(barrier, reaction energy; kcal/mol)
C#CC1=[C-][O+]=CC1C | C#CC1[C]OC=C1C | 18 ± 1 | -16 ± 1
CC(C)=CC(O)N=S | CC(C)=C/C(O)=[NH+]\[S-] | 41 ± 2 | -18 ± 2
CN1NC(C=O)=C1CO | C[N+]1=NC(C=O)[C-]1CO | 49 ± 1 | +20 ± 1
FC(S)C1=NNC1 | F[C@@H](S)[C@@H]1[CH-][NH+]=N1 | 50 ± 1 | +25 ± 1
O=C1NCC2=C1CC2 | [O-]C1=C2CCC2C=[NH+]1 | 51 ± 1 | +30 ± 1
S=C1CC=NC1Br | [S-]C1CC=[N+]=C1Br | 51 ± 1 | +45 ± 2
C/C(C#C/C=N\O)=C/N | CC(=C=C=CN[O-])C=[NH2+] | 54 ± 1 | +7 ± 1
CC(F)(F)C1(C)C=CNO1 | CC(F)(F)C1(C)C=C[N-][OH+]1 | 54 ± 1 | +41 ± 1
CC(F)(F)C1(C)C=CNO1 | CC(F)(F)C1(C)C[C]NO1 | 60 ± 1 | +20 ± 1
CC(=N)C1(CO)CCCC=N1 | CC(=N)C1(CO)CCC[C]N1 | 81 ± 1 | +37 ± 1
ClC1COCC=N1 | ClC1COC[C]N1 | 82 ± 1 | +32 ± 1
COC1C(=O)OC([O-])=C1C(F)(F)F | [CH2-][OH+]C1C(=O)OC([O-])=C1C(F)(F)F | 84 ± 1 | +76 ± 1